[R]C(C)=N[OH2+] (loss of water): computed barriers for 6 substituents R (gas phase, electronic energies; lowest routes found; ±0.4 kcal/mol)

R = methoxy: CO/C(C)=N\[OH2+] → COC1=[NH+]C1.O

barrier, kcal/mol
C/C(=N/[OH2+])C(F)(F)F → FC(F)(F)C1=[NH+]C1.O: 29.0
CO/C(C)=N\[OH2+] → COC1=[NH+]C1.O: 30.9
C/C(CF)=N/[OH2+] → FCC1=[NH+]C1.O: 29.3
C/C(S)=N/[OH2+] → O.SC1=[NH+]C1: 20.9
C/C(Cl)=N/[OH2+] → ClC1=[NH+]C1.O: 29.7
CS/C(C)=N\[OH2+] → CSC1=[NH+]C1.O: 20.2